Computed reactions and their energies (gas phase, no zero-point energy; relative to separate molecules; products apart, ions in contact; ±0.02 eV)

Reactions of C[C@@H]1C[C@]1(O)[C@H](O)Cl
1. C[C@@H]1C[C@]1(O)C=O.Cl; reaction energy 0.47 eV
2. CC(C)C(=O)C(O)Cl; reaction energy -0.83 eV
3. CCCC(=O)C(O)Cl; reaction energy -0.80 eV
4. CC1C/C1=C(\O)Cl.O; reaction energy 1.17 eV
5. CC1=C(C(O)Cl)C1.O; reaction energy 1.68 eV

* * *

Reactions of CC1C=C(F)N1.O=C=C(Br)C=O
1. C[C@@H]1N[C@@]2(F)C(=O)C(Br)=CO[C@@H]12; reaction energy -1.85 eV
2. C[C@@H]1N=C(F)[C@H]1C(Br)(C=O)C=O; reaction energy -1.57 eV

* * *

Reactions of COC([O-])(O)CCl
1. CO.O=C([O-])CCl; reaction energy -1.07 eV
2. COC(=O)CO.[Cl-]; reaction energy -1.28 eV